Calculated reactions, lowest barriers found (gas phase, electronic energies; products apart; machine-learned potential)

**C=C1CCNC(S)=C1C**
→ C=C1CC[NH2+]C([S-])=C1C: barrier 30 ± 1 kcal/mol   ΔE = 15 ± 1 kcal/mol  ([1,3] hydrogen shift)
→ CC1=C(C)C(S)=NCC1: barrier 68 ± 1 kcal/mol   ΔE = -5 ± 1 kcal/mol  ([1,5] hydrogen shift)
→ C=C.C=C=C(C)C(=N)S: barrier 76 ± 1 kcal/mol   ΔE = 51 ± 1 kcal/mol  (retro-[4+2] cycloaddition)
**C#CC(O)(CN)C[SiH3]**
→ C#CC(=C)CN.O[SiH3]: barrier 42 ± 1 kcal/mol   ΔE = -7 ± 1 kcal/mol
→ C=C1[SiH2]CC1(O)CN: barrier 50 ± 1 kcal/mol   ΔE = -19 ± 1 kcal/mol
→ C=C=C(O)C[SiH3].C=N: barrier 51 ± 1 kcal/mol   ΔE = 23 ± 1 kcal/mol
→ C#CC1(O)CN[SiH2]C1.[H][H]: barrier 53 ± 1 kcal/mol   ΔE = 3 ± 1 kcal/mol  (loss of hydrogen)
→ C#CC(C)(O)CN[SiH3]: barrier 60 ± 1 kcal/mol   ΔE = -11 ± 1 kcal/mol
→ C#C/C(=C/[SiH3])CN.O: barrier 67 ± 1 kcal/mol   ΔE = 13 ± 1 kcal/mol  (loss of water)
→ C#C.NCC(=O)C[SiH3]: barrier 70 ± 1 kcal/mol   ΔE = 13 ± 1 kcal/mol  (loss of acetylene)
→ OC1(C[SiH3])C=CNC1: barrier 86 ± 1 kcal/mol   ΔE = -27 ± 1 kcal/mol
**C=C(NOC)SCC**
→ C=O.CCSC(C)=N: barrier 31 ± 1 kcal/mol   ΔE = -33 ± 1 kcal/mol  (loss of formaldehyde)
→ C=C.CONC(C)=S: barrier 42 ± 1 kcal/mol   ΔE = 11 ± 1 kcal/mol  (loss of ethylene)
→ CCCC(=S)NOC: barrier 69 ± 2 kcal/mol   ΔE = -15 ± 1 kcal/mol  ([1,3] shift of a group)
**CC1=C(F)OCC1=O**
→ C/C(C(=O)F)=C1/CO1: barrier 42 ± 1 kcal/mol   ΔE = 22 ± 1 kcal/mol  ([1,5] shift of a group)
→ Cc1c(O)coc1F: barrier 74 ± 1 kcal/mol   ΔE = 11 ± 1 kcal/mol  ([1,3] hydrogen shift)